Computed reactions, easiest found (electronic energies, gas phase; products apart; closed-shell steps only)

[NH2+]=C([BH2-]Cl)CO

| product | reaction energy (kcal/mol) | barrier (kcal/mol) |
|---|---|---|
| NC(BCl)CO | 1 ± 1 | 10 ± 1 |
| [NH2+]=CC(O)[BH2-]Cl | 11 ± 1 | 43 ± 1 |
| B/C(N)=C/O.Cl | 36 ± 1 | 48 ± 1 |
| N=C(BCl)CO.[H][H] | 29 ± 1 | 60 ± 1 |

C=C(CNOC)S/C=C/C

| product | reaction energy (kcal/mol) | barrier (kcal/mol) |
|---|---|---|
| C#CCNOC.CCC=S | 39 ± 1 | 62 ± 1 |

C=C1CN[SiH](N)S1

| product | reaction energy (kcal/mol) | barrier (kcal/mol) |
|---|---|---|
| CC1=[S+][Si-](N)NC1 | 44 ± 2 | 54 ± 1 |
| C=C(S)CN[SiH]=N | 56 ± 1 | 67 ± 1 |
| C[C@]12CN1[Si@H](N)S2 | 24 ± 1 | 81 ± 1 |
| C#CCN[SiH](N)S | 32 ± 1 | 85 ± 1 |
| C=CS[SiH](N)N=C | 25 ± 1 | 91 ± 1 |

CNC(=O)C(C=O)(CN)OC

| product | reaction energy (kcal/mol) | barrier (kcal/mol) |
|---|---|---|
| CN=C=O.CO/C(=C\O)CN | 25 ± 1 | 48 ± 1 |
| C/N=C(/O)C(C=O)(CN)OC | 21 ± 1 | 54 ± 1 |
| C=O.CNC(=O)/C(=C/N)OC | 21 ± 1 | 55 ± 1 |